Calculated start, saddle point and product (gas phase, no zero-point energy; ±0.7 kcal/mol)

NS[C@]1(Cl)CN[C@H](S)C1 → NS[C@]1(Cl)C[NH2+][C@H]([S-])C1 ([1,3] hydrogen shift)

Reactant (Å):
N -2.523 -0.864 -0.583
S -2.276 0.794 -0.852
C -0.534 0.911 -0.367
Cl -0.181 2.664 -0.551
C 0.452 0.113 -1.215
N 1.690 0.107 -0.447
C 1.277 -0.006 0.954
S 1.355 -1.726 1.544
C -0.202 0.447 1.047
H -3.239 -1.028 0.110
H -2.738 -1.358 -1.435
H 0.590 0.524 -2.210
H 0.073 -0.909 -1.288
H 2.149 1.003 -0.568
H 1.929 0.601 1.575
H 2.668 -1.884 1.340
H -0.850 -0.398 1.280
H -0.364 1.230 1.783

Transition state (Å), 27.8 kcal/mol above it:
N 1.029 -2.043 1.427
S 1.837 -0.557 1.552
C 0.805 0.429 0.437
Cl 1.566 2.053 0.498
C -0.654 0.542 0.854
N -1.327 1.092 -0.335
C -0.529 0.659 -1.563
S -1.819 -0.345 -2.349
C 0.701 -0.060 -1.000
H 0.679 -2.356 2.319
H 1.603 -2.754 1.000
H -1.030 -0.467 1.024
H -0.808 1.159 1.733
H -1.427 2.101 -0.284
H -0.252 1.540 -2.138
H -2.249 0.397 -0.914
H 0.511 -1.133 -0.975
H 1.606 0.139 -1.565

Product (Å), at 17.9 kcal/mol:
N 1.023 -2.032 1.444
S 1.839 -0.549 1.529
C 0.790 0.411 0.409
Cl 1.511 2.055 0.448
C -0.658 0.503 0.855
N -1.333 1.088 -0.330
C -0.546 0.606 -1.633
S -1.657 -0.368 -2.582
C 0.672 -0.095 -1.016
H 0.724 -2.349 2.353
H 1.563 -2.744 0.976
H -1.039 -0.507 0.991
H -0.809 1.103 1.746
H -1.362 2.102 -0.282
H -0.248 1.543 -2.106
H -2.270 0.711 -0.504
H 0.467 -1.166 -0.981
H 1.576 0.085 -1.592

Bond lengths, start to saddle to product (Å; atoms in order): S8–H16 1.34, 1.67, 2.42; N6–H16 2.85, 1.29, 1.02


C=NOC(C)CC(=O)CC → CCC1=CC(C)ONCO1

Reactant (Å):
C -1.109 -0.762 -1.808
N -1.078 -1.667 -0.909
O -1.225 -1.331 0.427
C -1.412 0.033 0.843
C -2.293 -0.057 2.071
C -0.066 0.674 1.180
C 0.811 0.895 -0.036
O 0.560 1.788 -0.818
C 1.965 -0.054 -0.226
C 2.686 0.125 -1.547
H -1.004 -1.138 -2.814
H -1.212 0.304 -1.653
H -1.920 0.607 0.069
H -3.250 -0.505 1.815
H -2.465 0.935 2.486
H -1.813 -0.675 2.828
H -0.258 1.651 1.625
H 0.433 0.040 1.912
H 1.568 -1.066 -0.112
H 2.638 0.094 0.625
H 3.533 -0.554 -1.615
H 2.014 -0.079 -2.379
H 3.045 1.145 -1.658

Transition state (Å), 40.7 kcal/mol above it:
C 0.818 1.180 -1.694
N 1.709 0.498 -1.037
O 2.090 1.184 0.139
C 1.464 0.490 1.281
C 0.820 1.555 2.139
C 0.540 -0.593 0.771
C -0.673 -0.299 0.119
O -0.894 0.830 -0.403
C -1.662 -1.414 -0.151
C -1.788 -1.688 -1.646
H 0.431 0.733 -2.598
H 0.662 2.221 -1.468
H 2.282 0.015 1.826
H -0.027 1.994 1.618
H 1.544 2.333 2.374
H 0.474 1.109 3.072
H 0.648 -1.573 1.217
H 1.272 -0.493 -0.555
H -2.627 -1.093 0.245
H -1.366 -2.316 0.384
H -2.544 -2.445 -1.843
H -0.842 -2.046 -2.055
H -2.068 -0.778 -2.171

Product (Å), at 8.8 kcal/mol:
C 0.399 1.184 -1.671
N 1.676 0.973 -1.072
O 1.661 1.515 0.242
C 1.414 0.502 1.215
C 1.199 1.233 2.524
C 0.270 -0.412 0.877
C -0.674 -0.259 -0.060
O -0.756 0.809 -0.911
C -1.808 -1.216 -0.254
C -1.779 -1.869 -1.634
H 0.410 0.629 -2.614
H 0.263 2.244 -1.861
H 2.325 -0.111 1.295
H 0.299 1.841 2.458
H 2.050 1.875 2.740
H 1.081 0.518 3.338
H 0.201 -1.301 1.491
H 1.870 -0.020 -0.985
H -2.741 -0.661 -0.138
H -1.777 -1.971 0.530
H -2.635 -2.529 -1.766
H -0.872 -2.459 -1.764
H -1.813 -1.111 -2.415

Bond lengths, start to saddle to product (Å; atoms in order): C6–H18 1.09, 1.52, 2.49; C1–O8 3.20, 2.17, 1.43; N2–H18 3.63, 1.19, 1.02